Computed reactions and their energies (electronic energies, gas phase; products apart; closed-shell steps only; ±0.6 kcal/mol)

**CC(=O)C(C)(C)CP**
→ C=P.CC(C)=C(C)O: reaction energy 35.3 kcal/mol
→ CC1OPCC1(C)C: reaction energy -15.9 kcal/mol
→ C=C(O)C(C)(C)CP: reaction energy 11.2 kcal/mol  ([1,3] hydrogen shift)
→ CC1(C)[C@H](P)[C@@]1(C)O: reaction energy 19.7 kcal/mol
→ CC(C)=CP.CC=O: reaction energy 27.0 kcal/mol  (loss of acetaldehyde)
→ C.CC1(C)CPC1=O: reaction energy 13.8 kcal/mol  (loss of methane)

* * *

**C=NO/C(C#CO)=C(/C)N**
→ CC(=N)C1(C#CO)ON1C: reaction energy 11.4 kcal/mol
→ C=NOC(=C=C[O-])C(C)=[NH2+]: reaction energy 7.8 kcal/mol  ([1,2] hydrogen shift)
→ C=NOC(=C=CO)C(C)=N: reaction energy -9.9 kcal/mol  ([1,5] hydrogen shift)